Computed reactions and barriers (electronic energies, gas phase; relative to separate molecules; products in contact; closed-shell steps only)

reactant: O/[CH:2]=[CH:3]/Cl.SCC(S)C[OH:1]
product: O[C@H:2]([O:1]C[C@H](S)CS)[CH2:3]Cl
bonds: broken O1-H4; formed O1-C2, H4-C3
barrier: 2.20 ± 0.03 eV
reaction energy: -1.00 ± 0.03 eV

reactant: NC1=C(CO)[NH:4]1.O[C@@H]1[NH:1][C@@H:2]1[Br:3]
product: NC1=C(CO)[NH2+:4]1.OC1[N:1]=[CH:2]1.[Br-:3]
bonds: broken N1-H5, C2-Br3; formed H5-N4
barrier: 0.23 ± 0.03 eV
reaction energy: -0.72 ± 0.04 eV

reactant: C1SC2=[N:3]CC[C@H:4]2[C@H:2]1[CH3:1]
product: C(SC1=[CH:4]CC[NH:3]1)[CH:2]=[CH2:1]
bonds: broken C1-H5, C2-C4; formed N3-H5
barrier: 2.96 ± 0.03 eV
reaction energy: 1.27 ± 0.03 eV

reactant: C[C@@H:1]1[C@@H]2CCN=C2[S:3][CH2:2]1
product: C[C:1](C1CCN=C1[SH:3])=[CH2:2]
bonds: broken C1-H4, C2-S3; formed S3-H4
barrier: 3.19 ± 0.09 eV
reaction energy: 0.64 ± 0.03 eV

reactant: C[C@H]1CSC2=[N:1][CH2:2]C[C@H]21
product: C[C@H]1CSC2=[NH+:1][CH-:2]C[C@H]21
bonds: broken C2-H3; formed N1-H3
barrier: 3.51 ± 0.03 eV
reaction energy: 2.05 ± 0.03 eV

reactant: C[C@H]1CS[C:1]2=[N:2]CC[C@@H:3]12
product: C[C@H]1CS[C@H:1]2[N:2]3CC[C@:3]123
bonds: broken C3-H4; formed C1-H4, N2-C3
barrier: 3.79 ± 0.09 eV
reaction energy: 1.70 ± 0.03 eV

reactant: C[C@H]1CSC2=[N:1][CH2:2][CH2:3][C@H]21
product: C[C@H]1CSC(=[NH:1])[C@H]1[CH:3]=[CH2:2]
bonds: broken N1-C2, C3-H4; formed N1-H4
barrier: 4.24 ± 0.03 eV
reaction energy: 0.50 ± 0.03 eV